Calculated reaction path (electronic energies, gas phase; machine-learned potential, ±0.7 kcal/mol)

N#CCc1ccnc(Cl)n1 → N#C/C=C1\C=CN=C(Cl)N1 ([1,3] hydrogen shift)

Reactant (Å):
C 0.14 -0.11 -1.08
C 1.12 0.76 -1.54
N 1.79 1.58 -0.73
C 1.45 1.52 0.55
N 0.53 0.74 1.11
C -0.13 -0.07 0.28
Cl 2.31 2.56 1.61
C -1.17 -0.93 0.96
C -1.89 -1.80 0.04
N -2.43 -2.49 -0.72
H -0.39 -0.77 -1.75
H 1.39 0.79 -2.59
H -1.87 -0.29 1.48
H -0.67 -1.54 1.72

Transition state (Å), 63.6 kcal/mol above it:
C 0.30 -0.32 -1.23
C 1.27 0.61 -1.55
N 1.78 1.51 -0.67
C 1.27 1.49 0.53
N 0.27 0.69 0.90
C -0.18 -0.28 0.07
Cl 1.86 2.58 1.70
C -1.15 -1.01 0.88
C -2.31 -1.55 0.24
N -3.26 -1.95 -0.29
H -0.05 -1.05 -1.95
H 1.69 0.66 -2.54
H -0.65 0.28 1.67
H -0.67 -1.70 1.57

Product (Å), at +10.4 kcal/mol:
C 0.08 -0.18 -1.17
C 1.05 0.68 -1.54
N 1.72 1.52 -0.66
C 1.36 1.43 0.55
N 0.40 0.60 1.04
C -0.32 -0.26 0.22
Cl 2.10 2.40 1.76
C -1.28 -1.08 0.73
C -2.00 -1.95 -0.12
N -2.58 -2.66 -0.83
H -0.42 -0.82 -1.88
H 1.35 0.76 -2.57
H 0.21 0.61 2.03
H -1.51 -1.08 1.78

Bond lengths, start to saddle to product (Å; atoms in order): C8–H13 1.09, 1.59, 2.60; N5–H13 2.64, 1.26, 1.01


C[C@H](O)[C@H](C)[SiH3] → C/C=C/C.O[SiH3]

Reactant (Å):
C -1.01 1.12 -1.40
C -0.06 0.98 -0.23
O 1.30 0.97 -0.66
C -0.27 -0.31 0.56
C 0.39 -0.22 1.94
Si 0.39 -1.84 -0.33
H -0.80 2.05 -1.95
H -2.04 1.16 -1.06
H -0.90 0.29 -2.09
H -0.21 1.83 0.45
H 1.46 1.77 -1.18
H -1.34 -0.45 0.69
H 1.46 -0.03 1.85
H -0.05 0.60 2.52
H 0.26 -1.14 2.51
H -0.17 -3.02 0.36
H -0.03 -1.90 -1.75
H 1.86 -1.91 -0.25

Transition state (Å), 36.1 kcal/mol above it:
C -0.92 1.45 -1.24
C -0.16 0.96 -0.05
O 1.35 0.35 -0.71
C -0.52 -0.28 0.57
C -0.29 -0.41 2.06
Si 0.90 -1.38 -0.56
H -0.37 2.20 -1.81
H -1.85 1.92 -0.88
H -1.19 0.62 -1.88
H 0.29 1.74 0.57
H 1.93 0.66 -1.42
H -1.48 -0.66 0.24
H 0.70 -0.03 2.34
H -1.03 0.13 2.66
H -0.32 -1.46 2.36
H 1.09 -2.33 0.58
H -0.10 -1.85 -1.55
H 2.18 -1.69 -1.30

Product (Å), at -12.6 kcal/mol:
C -1.20 1.36 -1.12
C -0.71 1.01 0.25
O 2.14 0.29 -1.10
C -1.10 -0.07 0.93
C -0.61 -0.42 2.30
Si 1.64 -1.27 -1.08
H -0.37 1.44 -1.82
H -1.70 2.33 -1.11
H -1.90 0.62 -1.49
H 0.02 1.68 0.70
H 2.80 0.52 -1.75
H -1.82 -0.74 0.48
H 0.09 0.33 2.67
H -1.44 -0.49 3.01
H -0.11 -1.39 2.31
H 1.53 -1.71 0.32
H 0.33 -1.43 -1.75
H 2.63 -2.11 -1.78

Changing bonds at start, saddle and product (Å; atoms numbered as listed): C2–O3 1.43, 1.76, 3.23; C4–Si6 1.89, 2.13, 3.60; O3–Si6 2.97, 1.79, 1.65


C#Cc1nccc(CO)n1 → OCC1=NC2=C=CC1C=N2 (ring closure (ring of 6))

Reactant (Å):
C 0.99 1.15 0.00
C 0.04 1.92 0.65
N -1.16 1.46 0.98
C -1.40 0.19 0.65
N -0.57 -0.65 0.03
C 0.63 -0.16 -0.29
C -2.70 -0.34 1.00
C -3.78 -0.78 1.30
C 1.55 -1.12 -0.99
O 2.77 -0.48 -1.26
H 1.97 1.53 -0.26
H 0.25 2.95 0.91
H -4.73 -1.17 1.56
H 1.68 -1.99 -0.34
H 1.05 -1.45 -1.90
H 3.35 -1.10 -1.71

Transition state (Å), 83.6 kcal/mol above it:
C 0.15 0.47 0.74
C -0.39 1.79 0.47
N -1.49 1.87 -0.23
C -1.85 0.58 -0.49
N -0.99 -0.21 -1.21
C 0.11 -0.28 -0.50
C -2.51 -0.08 0.56
C -1.68 -0.33 1.49
C 1.22 -1.17 -0.95
O 2.44 -0.46 -0.82
H 1.01 0.37 1.38
H 0.06 2.70 0.84
H -1.52 -0.74 2.47
H 1.22 -2.06 -0.31
H 1.02 -1.47 -1.98
H 3.15 -1.02 -1.15

Product (Å), at +72.1 kcal/mol:
C -0.08 0.30 0.84
C -0.41 1.74 0.42
N -1.46 1.89 -0.31
C -1.92 0.55 -0.49
N -1.04 -0.25 -1.28
C -0.00 -0.38 -0.53
C -2.41 -0.05 0.62
C -1.40 -0.25 1.48
C 1.20 -1.14 -0.96
O 2.33 -0.31 -0.70
H 0.82 0.20 1.43
H 0.21 2.58 0.69
H -1.40 -0.69 2.46
H 1.25 -2.06 -0.37
H 1.11 -1.39 -2.02
H 3.12 -0.79 -0.96

Changing bonds at start, saddle and product (Å; atoms numbered as listed): C1–C8 5.31, 2.14, 1.57